Easiest computed reactions found for C#C[SiH3], by partner (gas phase, no zero-point energy; relative to separate molecules; machine-learned potential)

barrier and reaction energy in kJ/mol
formonitrile oxide → [SiH3]c1ccno1   48 ± 2   -306 ± 2
2-methoxybutadiene → COC1=CCC=C([SiH3])C1   100 ± 3   -219 ± 3
vinyl alcohol → O=CC/C=C/[SiH3]   104 ± 2   -157 ± 2
dimethylamine → C[NH+](C)/C=[C-]/[SiH3]   104 ± 2   96 ± 2
pyrrole → [SiH3]C1=C[C@@H]2C=C[C@H]1N2   121 ± 2   0 ± 2
phenol → O=C1C=CC=CC1/C=C/[SiH3]   141 ± 3   -46 ± 3
aniline → NC1=C[C@@H]2C=C[C@H]1C=C2[SiH3]   153 ± 3   0 ± 3
trimethylamine → C=[C-][SiH2][N+](C)(C)C   166 ± 2   35 ± 2
hydrogen cyanide → N=CC=C=[SiH2]   180 ± 2   45 ± 2
silane → C=C([SiH3])[SiH3]   218 ± 1   -155 ± 1